Computed reactions, easiest found (gas phase, no zero-point energy; reactants and products apart; closed-shell steps only)

# CCCCCOCBr
* C=CCCC.OCBr, Ea = 280 ± 2 kJ/mol   reaction energy 73 ± 2 kJ/mol
* CBr.CCCCC=O, Ea = 381 ± 2 kJ/mol   reaction energy 24 ± 2 kJ/mol  (loss of bromomethane)
* CCCCC.O=CBr, Ea = 387 ± 9 kJ/mol   reaction energy 11 ± 2 kJ/mol
* C.C=CCCOCBr, Ea = 401 ± 9 kJ/mol   reaction energy 89 ± 2 kJ/mol  (loss of methane)


# CN.C[Si](C)(Cl)CC#N
* CNC(=N)C[Si](C)(C)Cl, Ea = 228 ± 3 kJ/mol   reaction energy -57 ± 3 kJ/mol  (addition)
* C[Si](C)(Cl)CC(=N)CN, Ea = 401 ± 3 kJ/mol   reaction energy -37 ± 3 kJ/mol  (addition)


# C=C1C=CP(O)N1
* Cc1cc[p+]([O-])[nH]1, Ea = 191 ± 2 kJ/mol   reaction energy 1 ± 2 kJ/mol  ([1,5] hydrogen shift)
* C=C1C=CP=N1.O, Ea = 241 ± 2 kJ/mol   reaction energy 146 ± 2 kJ/mol  (loss of water)
* C=CC(=C)NP=O, Ea = 262 ± 2 kJ/mol   reaction energy 27 ± 2 kJ/mol
* C=C1CC2OP2N1, Ea = 289 ± 2 kJ/mol   reaction energy 70 ± 2 kJ/mol
* C=CC(=C)/N=P\O, Ea = 332 ± 2 kJ/mol   reaction energy 72 ± 2 kJ/mol


# C/C(Cl)=N\C/C=C\O
* C=C(Cl)N1CC1CO, Ea = 242 ± 3 kJ/mol   reaction energy 93 ± 2 kJ/mol


# BO.C#CCC[Si](C)(C)Cl
* C=C(BO)CC[Si](C)(C)Cl, Ea = 73 ± 3 kJ/mol   reaction energy -202 ± 3 kJ/mol  (addition)
* C#CCC[Si](C)(Cl)[OH+][BH2-]C, Ea = 177 ± 3 kJ/mol   reaction energy -7 ± 3 kJ/mol
* C#CCCBO.C[SiH](C)Cl, Ea = 202 ± 3 kJ/mol   reaction energy -8 ± 3 kJ/mol


# CC1=COC(=O)SC1C
* C/C=C(\C)C=O.O=C=S, Ea = 139 ± 3 kJ/mol   reaction energy -2 ± 3 kJ/mol  (retro-[4+2] cycloaddition)
* C/C=C(/C)C=O.O=C=S, Ea = 159 ± 3 kJ/mol   reaction energy 9 ± 3 kJ/mol  (retro-[4+2] cycloaddition)
* C[C@H]1SC(=O)[C@@]1(C)C=O, Ea = 240 ± 3 kJ/mol   reaction energy 18 ± 3 kJ/mol  ([1,3] shift of a group)
* C=C/C(C)=C\OC(O)=S, Ea = 273 ± 3 kJ/mol   reaction energy 93 ± 3 kJ/mol
* C/C(C=O)=C(\C)SC=O, Ea = 311 ± 3 kJ/mol   reaction energy 60 ± 3 kJ/mol